Isomers, calculated energies in eV (electronic energies, gas phase; best shapes found; ±0.03 eV)

CC1=C[C@H](O)[C@@]2(N)C[C@@]12O < CC1=C[C@H](O)[C@]2(C[C@@H]2O)N1 < CC#C[C@H](O)C(=N)[C@H](C)O < CC#C[C@H](O)[C@@]1(N)C[C@@H]1O < C/C=C1/O[C@@H]1[C@@]1(N)C[C@@H]1O
0.00, 0.16, 0.68, 1.34, 1.72

---

NCC1=CCC(OC(F)(F)F)CO1 < NC/C=C/CC(C=O)OC(F)(F)F < C=C[C@H]1CN[C@H](COC(F)(F)F)O1 < C=CC(CN)O/C=C/OC(F)(F)F
0.00, 0.46, 0.51, 1.31

---

C=C[C@@H](CC=O)O/C=C/[C@H]1CO1 < C=C[C@H](O/C=C/CC=O)[C@H]1CO1 < O=C[C@H](C/C=C/[C@H]1CO1)[C@H]1CO1 < C1O[C@H]1[C@H]1O[C@@H]2C[C@H]1[C@@H]2[C@H]1CO1 < C=C[C@H](O/C=C/[C@H]1CO1)[C@H]1CO1 < C=C[C-](/[O+]=C\C[C@H]1CO1)[C@H]1CO1
0.00, 0.03, 0.16, 0.81, 0.94, 2.66

---

CO/C=C/CC(Cl)C=O < C=C[C@H](OC)[C@@H](Cl)C=O < C=CC(OC)O/C=C\Cl
0.00, 0.08, 0.66

---

C=C1CSN2N[C@H](N)C[C@]12C < C=C1CSN(N)C1(C)CC=N < C=CNCC1=C(C)N(N)SC1 < C=C(CSNN)/C(C)=C/C=N < C=C(C[S-])C(C)(CC=N)N=[NH2+]
0.00, 0.58, 0.71, 0.91, 1.95

---

C=CC=C=CC(C=O)CF < C#C/C=C/CC(C=O)CF < C#CC(C=C)O/C=C/CF
0.00, 0.07, 1.05

---

N#CC/C=C/CC(C=O)CO < C/C=C(\CC#N)O/C=C/CO < C=CC(CC#N)O/C=C/CO < C[C@H]1[C@H](C#N)[C@H]1O/C=C/CO < C=C[C-](CC#N)/[O+]=C\CCO
0.00, 0.62, 0.74, 0.90, 2.55

---

FC(F)(F)O[C@H]1CC[C@@H](C=S)O1 < O=CC(S)C/C=C\OC(F)(F)F < O=CC(S)C/C=C/OC(F)(F)F < C=CC(O/C=C\S)OC(F)(F)F
0.00, 0.34, 0.36, 0.96

---

CN[C@]1(F)C=CC[C@@H]1N < C=CCC(F)(C=N)NC < C[C@H]1C[C@](F)(C=N)N1C
0.00, 0.60, 0.67

---

C=CC(O/C=C/Cl)S(C)=O < C=CC1OCC(Cl)O[S+]1[CH2-] < [CH2-]/C=C(\O/C=C/Cl)[S+](C)O < C=CC(O/C=C/Cl)[S+]([CH2-])O
0.00, 0.53, 0.99, 1.17